Calculated reaction path (gas phase, no zero-point energy; ±0.6 kcal/mol)

C#CC1=C(C)CN1 → C#CC(=N)C(=C)C (ring opening)

14
reactant, positions in Å
C -2.96 0.72 0.71
C -1.88 0.24 0.47
C -0.61 -0.33 0.21
C 0.60 0.12 -0.17
C 1.16 1.42 -0.61
C 1.13 -1.29 -0.11
N -0.28 -1.73 0.20
H -3.91 1.15 0.91
H 0.39 2.19 -0.60
H 1.55 1.35 -1.63
H 1.98 1.74 0.03
H 1.49 -1.71 -1.05
H 1.83 -1.50 0.69
H -0.37 -2.18 1.10

14
transition state, 30.7 kcal/mol above the reactant
C -2.69 0.84 1.11
C -1.72 0.26 0.69
C -0.59 -0.43 0.19
C 0.64 0.05 -0.22
C 1.03 1.34 -0.85
C 1.41 -1.15 -0.10
N -0.51 -1.80 0.06
H -3.54 1.36 1.48
H 0.16 2.00 -0.93
H 1.43 1.18 -1.85
H 1.80 1.86 -0.27
H 2.17 -1.43 -0.84
H 1.54 -1.60 0.87
H -0.99 -2.28 0.83

14
product, -15.3 kcal/mol relative to the reactant
C -2.18 1.23 1.26
C -1.41 0.38 0.88
C -0.52 -0.67 0.45
C 0.68 -0.27 -0.35
C 0.76 1.15 -0.83
C 1.63 -1.18 -0.60
N -0.74 -1.90 0.73
H -2.86 1.97 1.59
H -0.11 1.41 -1.44
H 1.66 1.30 -1.42
H 0.77 1.84 0.01
H 2.50 -0.91 -1.18
H 1.53 -2.19 -0.23
H -1.59 -1.98 1.28

Changing bonds at start, saddle and product (Å; atoms numbered as listed): C6–N7 1.51, 2.04, 2.81


[SiH3]C1C=NC2(CC2)ON1 → N=C/C=N\C1(O[SiH3])CC1

19
reactant, positions in Å
Si -1.39 1.57 -1.74
C -0.80 1.39 0.06
C -1.37 0.14 0.68
N -0.71 -0.93 0.89
C 0.64 -0.94 0.46
C 1.65 -1.49 1.42
C 1.27 -2.26 0.18
O 1.04 0.07 -0.42
N 0.66 1.32 0.23
H -1.17 0.34 -2.52
H -2.83 1.91 -1.73
H -0.63 2.69 -2.34
H -1.15 2.25 0.63
H -2.41 0.16 0.97
H 1.29 -1.84 2.37
H 2.61 -0.99 1.42
H 1.99 -2.28 -0.63
H 0.64 -3.13 0.29
H 1.11 2.00 -0.37

19
transition state, 34.0 kcal/mol above the reactant
Si -0.73 1.04 -1.46
C -0.84 1.58 0.55
C -1.42 0.32 1.03
N -0.76 -0.79 0.99
C 0.47 -0.79 0.30
C 1.61 -1.57 0.90
C 0.90 -2.13 -0.30
O 0.80 0.30 -0.49
N 0.52 1.63 0.80
H -0.73 -0.24 -2.21
H -2.14 1.47 -1.70
H 0.12 2.08 -2.07
H -1.41 2.50 0.56
H -2.44 0.28 1.41
H 1.42 -2.01 1.86
H 2.58 -1.13 0.74
H 1.39 -2.08 -1.25
H 0.20 -2.93 -0.15
H 0.91 2.46 0.34

19
product, -46.6 kcal/mol relative to the reactant
Si -0.24 0.68 -2.04
C -0.24 1.88 1.39
C -0.65 0.51 1.77
N -0.41 -0.63 1.24
C 0.33 -0.85 0.06
C 1.32 -1.97 0.15
C 0.03 -2.17 -0.61
O 0.69 0.24 -0.75
N -0.73 2.83 2.08
H -0.04 -0.24 -3.18
H -1.67 0.68 -1.68
H 0.21 2.03 -2.40
H 0.48 2.02 0.59
H -1.26 0.50 2.67
H 1.42 -2.45 1.11
H 2.22 -1.83 -0.43
H 0.11 -2.19 -1.69
H -0.74 -2.77 -0.17
H -0.37 3.72 1.76

Bond lengths, start to saddle to product (Å; atoms in order): Si1–C2 1.90, 2.09, 3.63; O8–N9 1.45, 1.87, 4.09; Si1–O8 3.15, 1.96, 1.65